Computed reactions, easiest found (gas phase, electronic energies; reactants and products apart; closed-shell steps only)

{
 "reactant": "C=C=C1PCC1OC(C)=N",
 "reactions_kcal_mol": [
  {
   "product": "C=C(NC(C)=O)C1=CCP1",
   "barrier": 33,
   "reaction_energy": -29,
   "error": 1,
   "type": "[3,3] sigmatropic shift"
  },
  {
   "product": "C=CC1=PCC1OC(C)=N",
   "barrier": 76,
   "reaction_energy": -16,
   "error": 2,
   "type": "[1,3] hydrogen shift"
  },
  {
   "product": "C=PC1=CC1=C.CC(=N)O",
   "barrier": 111,
   "reaction_energy": 37,
   "error": 1
  }
 ]
}


{
 "reactant": "NC1CC(S)=C=CCO1",
 "reactions_kcal_mol": [
  {
   "product": "NC1CC(=S)C=CCO1",
   "barrier": 31,
   "reaction_energy": -31,
   "error": 1,
   "type": "[1,3] hydrogen shift"
  },
  {
   "product": "N=CCC(S)=C=CCO",
   "barrier": 45,
   "reaction_energy": -3,
   "error": 1
  },
  {
   "product": "C=C(S)/C=C/COC=N",
   "barrier": 57,
   "reaction_energy": -22,
   "error": 1
  },
  {
   "product": "N/C=C/C(S)=C=CCO",
   "barrier": 58,
   "reaction_energy": -6,
   "error": 1
  },
  {
   "product": "[NH3+]C1CC([S-])=C=CCO1",
   "barrier": 90,
   "reaction_energy": 39,
   "error": 1
  }
 ]
}


{
 "reactant": "N#CC(N)NO",
 "reactions_kcal_mol": [
  {
   "product": "N.N#C/C=N/O",
   "barrier": 58,
   "reaction_energy": 6,
   "error": 1,
   "type": "loss of ammonia"
  },
  {
   "product": "N=C=CN.N=O",
   "barrier": 60,
   "reaction_energy": 59,
   "error": 2
  },
  {
   "product": "N#CC(=N)N.O",
   "barrier": 60,
   "reaction_energy": -35,
   "error": 1,
   "type": "loss of water"
  },
  {
   "product": "N#CNC(N)O",
   "barrier": 69,
   "reaction_energy": -36,
   "error": 1
  },
  {
   "product": "N=C1ONC1N",
   "barrier": 81,
   "reaction_energy": 11,
   "error": 1
  }
 ]
}


{
 "reactant": "C/C=C(\\O)C(C)F",
 "reactions_kcal_mol": [
  {
   "product": "CCC(=O)C(C)F",
   "barrier": 65,
   "reaction_energy": -9,
   "error": 1,
   "type": "[1,3] hydrogen shift"
  },
  {
   "product": "C=CC(=O)C(C)F.[H][H]",
   "barrier": 65,
   "reaction_energy": 29,
   "error": 1,
   "type": "loss of hydrogen"
  },
  {
   "product": "C=C/C(O)=C/C.F",
   "barrier": 67,
   "reaction_energy": 13,
   "error": 1,
   "type": "loss of hydrogen fluoride"
  },
  {
   "product": "CC/C(O)=C(\\C)F",
   "barrier": 78,
   "reaction_energy": 1,
   "error": 1,
   "type": "[1,3] hydrogen shift"
  },
  {
   "product": "CC=C=C(C)F.O",
   "barrier": 90,
   "reaction_energy": 31,
   "error": 1,
   "type": "loss of water"
  }
 ]
}


{
 "reactant": "ClC1=C2CC2=CO1.O=C1O[SiH2]1",
 "reactions_kcal_mol": [
  {
   "product": "O=C1O[SiH2][C@H]2O[C@]1(Cl)C1=C2C1",
   "barrier": 7,
   "reaction_energy": -54,
   "error": 1
  },
  {
   "product": "O=C1O[Si@H]1[C@H]1O[C@H](Cl)C2=C1C2",
   "barrier": 13,
   "reaction_energy": -22,
   "error": 1,
   "type": "addition"
  },
  {
   "product": "O=C1O[Si@H]1[C@@H]1O[C@@H](Cl)C2=C1C2",
   "barrier": 16,
   "reaction_energy": -26,
   "error": 1,
   "type": "addition"
  },
  {
   "product": "O=C1O[Si@H]1[C@]1(Cl)OCC2=C1C2",
   "barrier": 18,
   "reaction_energy": -22,
   "error": 1,
   "type": "addition"
  },
  {
   "product": "Cl[C@]12O[C@H](C3=C1C3)[C@@]1(O[SiH2]1)O2",
   "barrier": 21,
   "reaction_energy": -2,
   "error": 1,
   "type": "[4+2] cycloaddition"
  }
 ]
}


{
 "reactant": "CCS/C(=C\\N)SC#CF",
 "reactions_kcal_mol": [
  {
   "product": "CCSC1(C=N)S/C1=C\\F",
   "barrier": 55,
   "reaction_energy": -22,
   "error": 1
  }
 ]
}


{
 "reactant": "C[C@](O)(CNN)[C@H](F)C=N",
 "reactions_kcal_mol": [
  {
   "product": "C=C(CNN)C(F)C=N.O",
   "barrier": 75,
   "reaction_energy": 21,
   "error": 1,
   "type": "loss of water"
  },
  {
   "product": "CC(=O)C(F)C=N.CNN",
   "barrier": 96,
   "reaction_energy": 18,
   "error": 1
  }
 ]
}


{
 "reactant": "CC1(N)OCC=C=C1O",
 "reactions_kcal_mol": [
  {
   "product": "C#C/C(O)=C(\\C)N.C=O",
   "barrier": 25,
   "reaction_energy": 8,
   "error": 1,
   "type": "retro-[4+2] cycloaddition"
  },
  {
   "product": "CC1(N)OCC=CC1=O",
   "barrier": 26,
   "reaction_energy": -48,
   "error": 1,
   "type": "[1,3] hydrogen shift"
  },
  {
   "product": "C=CC#CO.CC(N)=O",
   "barrier": 38,
   "reaction_energy": -5,
   "error": 1,
   "type": "retro-[4+2] cycloaddition"
  }
 ]
}


{
 "reactant": "C1=C[C@@H]2CO[C@H]12",
 "reactions_kcal_mol": [
  {
   "product": "C1=CCOC=C1",
   "barrier": 37,
   "reaction_energy": -37,
   "error": 2,
   "type": "ring opening"
  },
  {
   "product": "C=C/C=C\\C=O",
   "barrier": 46,
   "reaction_energy": -35,
   "error": 1
  },
  {
   "product": "O=CC1C=CC1",
   "barrier": 54,
   "reaction_energy": -23,
   "error": 1
  },
  {
   "product": "C1=CC=C1.C=O",
   "barrier": 54,
   "reaction_energy": 44,
   "error": 1,
   "type": "retro-[2+2] cycloaddition"
  }
 ]
}


{
 "reactant": "CO[C@H]1CC[C@@](N)(CBr)C1",
 "reactions_kcal_mol": [
  {
   "product": "COC1C=C(CBr)CC1.N",
   "barrier": 67,
   "reaction_energy": 16,
   "error": 1,
   "type": "loss of ammonia"
  },
  {
   "product": "CO.NC1(CBr)CC=CC1",
   "barrier": 70,
   "reaction_energy": 18,
   "error": 1,
   "type": "loss of methanol"
  },
  {
   "product": "COC1CC=C(CBr)C1.N",
   "barrier": 74,
   "reaction_energy": 16,
   "error": 1,
   "type": "loss of ammonia"
  },
  {
   "product": "CBr.COC1CCC(=N)C1",
   "barrier": 86,
   "reaction_energy": 19,
   "error": 1,
   "type": "loss of bromomethane"
  },
  {
   "product": "CCC(CC(=N)CBr)OC",
   "barrier": 97,
   "reaction_energy": 12,
   "error": 1
  },
  {
   "product": "COC(C)CCC(=N)CBr",
   "barrier": 101,
   "reaction_energy": 12,
   "error": 1
  }
 ]
}


{
 "reactant": "C[SiH2]C(F)(OC#N)C(C)=N",
 "reactions_kcal_mol": [
  {
   "product": "C[SiH2]/C(F)=C(/C)NN=C=O",
   "barrier": 34,
   "reaction_energy": 10,
   "error": 1,
   "type": "[3,3] sigmatropic shift"
  },
  {
   "product": "C/[SiH]=C(\\F)C(C)=N.N=C=O",
   "barrier": 46,
   "reaction_energy": 9,
   "error": 1,
   "type": "loss of isocyanic acid"
  },
  {
   "product": "C/[SiH]=C(/F)C(C)=N.N=C=O",
   "barrier": 48,
   "reaction_energy": 10,
   "error": 1,
   "type": "loss of isocyanic acid"
  },
  {
   "product": "C[SiH2]C1(F)OC(=N)N=C1C",
   "barrier": 52,
   "reaction_energy": -26,
   "error": 1
  },
  {
   "product": "CC(=N)[C@]1(F)OC=N[Si@@H]1C",
   "barrier": 62,
   "reaction_energy": -38,
   "error": 1
  },
  {
   "product": "C/[SiH]=C(/OC#N)C(C)=N.F",
   "barrier": 80,
   "reaction_energy": 30,
   "error": 1,
   "type": "loss of hydrogen fluoride"
  }
 ]
}


{
 "reactant": "O[C@]12C[C@H]1NN2",
 "reactions_kcal_mol": [
  {
   "product": "N=CCC(=N)O",
   "barrier": 32,
   "reaction_energy": -63,
   "error": 1
  },
  {
   "product": "C=C[C-](O)[NH+]=N",
   "barrier": 48,
   "reaction_energy": -13,
   "error": 1
  },
  {
   "product": "NNC1CC1=O",
   "barrier": 49,
   "reaction_energy": -4,
   "error": 1
  },
  {
   "product": "OC1CC=NN1",
   "barrier": 49,
   "reaction_energy": -46,
   "error": 1
  },
  {
   "product": "[NH-]/[NH+]=C\\CC=O",
   "barrier": 62,
   "reaction_energy": -16,
   "error": 2
  }
 ]
}